Isomers, calculated energies in kcal/mol (gas phase, no zero-point energy; best shapes found; ±0.6 kcal/mol)

isomer,energy
CC(=O)OC1CC(=O)OC1=O,0.0
CC(=O)OC(C=C=O)C(=O)O,22.9
C=C(O)OC1CC(=O)OC1=O,26.5

isomer,energy
C=C(F)C(=O)C=C=N,0.0
C=C(F)c1ccno1,3.0
FC1=C2ON=CC2C1,52.9

isomer,energy
C=C[Si](C)(O)/C=C/CC,0.0
C/C=C/C(CC)[Si](C)=O,16.6
CC/C=C/C(C)[Si](C)=O,17.0
C[C@@H]1C[C@@H]2[C@H](C)[Si@]2(C)O1,17.9
C/C=C/[C@@H]1[C@H](C)[Si@]1(C)O,19.3

isomer,energy
C/N=C(\Cl)CCN,0.0
CN/C(Cl)=C\CN,9.6
CN/C(Cl)=C/CN,9.8
CNC1(Cl)CCN1,11.2

isomer,energy
C=C(C)C1CC(=O)OC1=O,0.0
C=C(C)C(=C=O)CC(=O)O,20.5
C=C1OCC(C)=CC(=O)O1,33.9

isomer,energy
C/C=C(\N)C=C(C)C,0.0
C/C=C(/N)C=C(C)C,0.0
CC1C(=N)CC1(C)C,1.3
CC1C(N)=CC1(C)C,7.2
CCC(C)(C)C=C=N,8.8

isomer,energy
CC(=O)C(Br)CC=S,0.0
CC1=C(Br)CCSO1,9.2
C=C/C(Br)=C(/C)OS,30.9

isomer,energy
O[C@H]1NC/N=C\C=N/[C@H]1Cl,0.0
O[C@@H]1/C=N\[C@@H](Cl)/C=N/CN1,16.4
Cl[C@@H]1N=C[C@@H]2NCN[C@@H]1O2,45.1

isomer,energy
O=C1C/C(=C/CO)C(=O)O1,0.0
O=C1C[C@@H]([C@H]2CO2)C(=O)O1,12.1
O=C1CC(C2CO2)=C(O)O1,29.3
O=C1O[C@]2(O)C[C@H]1[C@@H]1O[C@@H]12,30.1
O=C1OC(O)=C[C@H]1[C@H]1CO1,34.0
O=C=C(CC(=O)O)C1CO1,36.5
O=C=C[C@H](C(=O)O)[C@H]1CO1,37.6

isomer,energy
CC1(F)CN(CF)CCN1,0.0
C=CNC(C)(F)CNCF,13.9
C/C(F)=N/CCN(C)CF,14.8
C=NC(C)(F)CN(C)CF,20.8